Computed reactions, easiest found (gas phase, no zero-point energy; relative to separate molecules; products apart, ions in contact; closed-shell steps only)

# CC(C)N1OC(=O)C1C
1. C/C=N/C(C)C.O=C=O; energy change -46.8 ± 0.6 kcal/mol; barrier 31.7 ± 0.7 kcal/mol
2. C/C=N\C(C)C.O=C=O; energy change -43.0 ± 0.6 kcal/mol; barrier 38.2 ± 0.7 kcal/mol
3. CC(=C=O)N(O)C(C)C; energy change 27.1 ± 0.6 kcal/mol; barrier 85.8 ± 0.6 kcal/mol
4. CC1=C(O)ON1C(C)C; energy change 33.3 ± 0.6 kcal/mol; barrier 93.2 ± 0.6 kcal/mol

---

# CNC1CO1.COC(=O)Br
1. C/[NH+]=C/COC(=O)OC.[Br-]; energy change -35.3 ± 0.8 kcal/mol; barrier 9.7 ± 0.7 kcal/mol

---

# CC=C=C(F)C(C)CC
1. C/C=C/C(F)=C\C.C=C; energy change 9.0 ± 0.6 kcal/mol; barrier 52.1 ± 0.7 kcal/mol
2. C/C=C\[C@]1(F)[C@H](C)[C@@H]1C; energy change -4.6 ± 0.6 kcal/mol; barrier 54.6 ± 0.7 kcal/mol
3. C=CC#CC(C)CC.F; energy change 9.6 ± 0.6 kcal/mol; barrier 66.7 ± 0.7 kcal/mol

---

# Cc1ooc(=O)c1C=O
1. CC(=O)c1cooc1=O; energy change 1.0 ± 0.4 kcal/mol; barrier 33.2 ± 2.0 kcal/mol
2. C=c1ooc(=O)/c1=C/O; energy change 18.0 ± 0.4 kcal/mol; barrier 34.9 ± 0.4 kcal/mol
3. CC(=O)C1(C=O)OC1=O; energy change -17.1 ± 0.4 kcal/mol; barrier 35.5 ± 2.0 kcal/mol
4. O=C1OOC2COC=C12; energy change 26.3 ± 0.4 kcal/mol; barrier 84.9 ± 0.4 kcal/mol

---

# C[C@@H](N)[C@@H](N)CF
1. C=C(N)C(C)N.F; energy change 6.2 ± 0.5 kcal/mol; barrier 65.1 ± 0.5 kcal/mol
2. C/C=C(\N)CF.N; energy change 11.2 ± 0.5 kcal/mol; barrier 70.0 ± 0.5 kcal/mol
3. C=CC(N)CF.N; energy change 17.8 ± 0.5 kcal/mol; barrier 71.0 ± 0.5 kcal/mol
4. C[C-](N)C([NH3+])CF; energy change 68.9 ± 0.5 kcal/mol; barrier 76.6 ± 0.5 kcal/mol
5. CC(N)C=N.CF; energy change 22.1 ± 0.5 kcal/mol; barrier 87.2 ± 0.5 kcal/mol

---

# C1=CC2=CC2O1.CC(Br)=C=O
1. C[C@@]1(Br)C(=O)[C@H]2C3=C[C@H]3O[C@H]21; energy change -33.4 ± 0.8 kcal/mol; barrier 22.2 ± 0.8 kcal/mol

---

# C=CC(Cl)ON.CC(Cl)=C=NN
1. CC(Cl)(/C=N/N)C/C=C(\Cl)ON; energy change -39.9 ± 0.8 kcal/mol; barrier 37.5 ± 0.8 kcal/mol

---

# CCCCC(F)SC
1. CCC/C=C/F.CS; energy change 25.3 ± 0.6 kcal/mol; barrier 71.5 ± 0.6 kcal/mol
2. CCCC(CF)SC; energy change 2.6 ± 0.6 kcal/mol; barrier 91.0 ± 0.6 kcal/mol
3. CCCC(F)CSC; energy change 0.1 ± 0.6 kcal/mol; barrier 102.9 ± 0.7 kcal/mol